Isomers by computed energy, kcal/mol (gas phase, electronic energies; best shapes found; from a machine-learned potential)

| isomer | energy |
|---|---|
| CC(=O)c1ncccc1ON=O | 0.0 |
| CC(=O)c1ncccc1[N+](=O)[O-] | 3.5 ± 0.8 |
| CC12N=CC=CC1=[N+]([O-])OC2=O | 18.3 ± 0.8 |
| C=C([O-])c1ncccc1[N+](=O)O | 60.0 ± 2.2 |

| isomer | energy |
|---|---|
| CSc1cccnc1C(N)=O | 0.0 |
| CSc1cccnc1C(=N)O | 15.1 ± 0.8 |
| CO/C(N)=C1/N=CC=CC1=S | 34.0 ± 0.8 |
| CSC1=C2NC(C=C1)NC2=O | 65.1 ± 0.8 |

| isomer | energy |
|---|---|
| FC(F)c1cccnc1 | 0.0 |
| FC(F)=C1C=CCN=C1 | 30.1 ± 0.6 |
| F/C=C1/C=CC(F)N=C1 | 31.3 ± 0.6 |

| isomer | energy |
|---|---|
| O=[N+]([O-])c1cccnc1 | 0.0 |
| O=NOc1cccnc1 | 0.8 ± 0.6 |
| [O-][N+]1=C2C=CC=NC2O1 | 53.1 ± 0.7 |
| [O-][N+]1=C2C=NC=CC2O1 | 56.5 ± 0.7 |

| isomer | energy |
|---|---|
| C/N=C(\N)CCl | 0.0 |
| CN/C(N)=C/Cl | 8.0 ± 0.4 |
| C[NH2+]/C([NH-])=C/Cl | 47.7 ± 0.4 |
| C[N-]/C([NH3+])=C/Cl | 49.0 ± 0.4 |

| isomer | energy |
|---|---|
| C=C(C)c1ncccc1O | 0.0 |
| CC(C)=C1N=CC=CC1=O | 11.7 ± 0.7 |
| C=C(C)C1=NC=CCC1=O | 22.2 ± 0.7 |